Isomers by computed energy, kcal/mol (gas phase, no zero-point energy; best shapes found; ±0.6 kcal/mol)

FCC1=CCOC1Br  0.0
C=CC(F)(C=O)CBr  4.3
F[C@H]1OC[C@H]2C[C@]21Br  6.0
C=CC(Br)(C=O)CF  6.4

C/C=C/C(=O)CC(C)F  0.0
C/C=C/C(O)=C\C(C)F  12.4
CC=C=C(O)CC(C)F  26.7

CC(=S)C(C)O[SiH3]  0.0
C/C(S)=C(/C)O[SiH3]  0.1
CC(=O)C(C)([SiH3])S  11.6

C[C@@H]1[C@H](C)C=N[C@H]1F  0.0
CC[C@H]1CC=N[C@H]1F  0.5
C[C@H]1[C@H]2C[C@@H]1N[C@H]2F  19.6

CC1=[O+][BH-](F)C=C1  0.0
CC1(F)C=CBO1  11.7
C=C(F)/C=C\BO  27.1
CC1=[O+][BH-]=CC1F  61.4

CC1=C(C)[C@H]([SiH3])[C@@H](C)N1  0.0
CC(=N)[C@]1(C)[C@H](C)[C@H]1[SiH3]  14.8
C=CC([SiH3])/C(C)=C(/C)N  16.9
C=C(N)[C@]1(C)[C@@H](C)[C@@H]1[SiH3]  19.5
CC1=C([SiH3])CC[NH2+][C-]1C  51.9

CCCNC(=O)C#N  0.0
N#CC1(N)CCCO1  8.9
CCCOC(=N)C#N  15.8
CCC1OC(=N)C1=N  26.8
CCC1N[C]C(=N)O1  44.1
CCCOC1=NC1=N  56.6

CC1=C(C[SiH3])C=CSC1  0.0
CC1=C(C[SiH3])C[C@H]2S[C@@H]12  0.3
CC1=CSCC=C1C[SiH3]  0.5
CC1=CSCCC12C[SiH2]2  12.8
C=C/C(C[SiH3])=C(/C)C=S  17.2
CC1C=[S+][CH-]C=C1C[SiH3]  25.7

CN/C=C/C(C)C  0.0
CCC/C=C/NC  1.5
CNCC=C(C)C  3.7
C/C=C/CCNC  5.3
C=CCCCNC  7.7
CNC[C@H]1C[C@H]1C  12.1

CCC1=CNCO1  0.0
C=C1CCNCO1  0.3
C1NCC2(CC2)O1  12.3
C=NCC1(O)CC1  16.8
OCNC=C1CC1  25.1
OCNCC1=CC1  45.1